Calculated reactions, lowest barriers found (gas phase, no zero-point energy; relative to separate molecules; machine-learned potential)

Reactions of O=C=C=C1O[C@@H]2[C@@H](Cl)[C@H]12

| product | barrier (kJ/mol) | reaction energy (kJ/mol) | kind |
|---|---|---|---|
| O=C=C=C=CC(Cl)C=O | 105 ± 9 | -73 ± 3 |  |

Reactions of C=N/C(NO)=C(\CC)C1CN1

| product | barrier (kJ/mol) | reaction energy (kJ/mol) | kind |
|---|---|---|---|
| C/C=C(/C(=N\C)NO)C1CN1 | 156 ± 3 | -29 ± 3 | [1,5] hydrogen shift |
| CC/C(=C1\NCON1)C1CN1 | 259 ± 3 | -37 ± 3 |  |

Reactions of BN(C)CC.C=C1OC1ON

| product | barrier (kJ/mol) | reaction energy (kJ/mol) | kind |
|---|---|---|---|
| C=C1O[BH2-][N+](C)(CC)C1ON | 61 ± 3 | -215 ± 3 |  |
| CCN(C)BC[C@@H]1O[C@@H]1ON | 118 ± 3 | -164 ± 3 | addition |

Reactions of CCN1CC1S

| product | barrier (kJ/mol) | reaction energy (kJ/mol) | kind |
|---|---|---|---|
| CCNCC=S | 123 ± 2 | -41 ± 2 |  |
| CC/N=C/CS | 245 ± 9 | -77 ± 2 |  |
| CCN(C)C=S | 251 ± 2 | -114 ± 2 |  |
| C/C=N/C(C)S | 267 ± 9 | -87 ± 2 |  |